Calculated reaction energies (gas phase, no zero-point energy; reactants and products apart; closed-shell steps only; ±0.6 kcal/mol)

Start: C#CC(=S)/N=C/NC
→ C#C/C(S)=N/[C]NC: energy change 34 kcal/mol
→ C#CC(=S)N/C=N/C: energy change -2 kcal/mol
→ CNC1C=C2SC2=N1: energy change 43 kcal/mol
→ C=C=C=S.CNC#N: energy change 24 kcal/mol


Start: C/C=C(/O)[C@H](C)[C@H](C)Cl
→ C/C=C(C)\C(O)=C/C.Cl: energy change 18 kcal/mol
→ CCC(=O)[C@H](C)[C@H](C)Cl: energy change -11 kcal/mol
→ C=CC(C)/C(O)=C\C.Cl: energy change 23 kcal/mol
→ C/C=C(\O)CC.C=CCl: energy change 28 kcal/mol
→ CC#C[C@H](C)[C@H](C)Cl.O: energy change 26 kcal/mol


Start: COC(C)(/N=N\O)OS
→ C=C(OC)OS.N#N.O: energy change -55 kcal/mol
→ CO/C(C)=[O+]\[S-].N#N.O: energy change -47 kcal/mol
→ CO/C(C)=N\N=O.OS: energy change 17 kcal/mol
→ C/C(=N\N=O)OS.CO: energy change 16 kcal/mol


Start: CC(O)C(=N)S
→ CC(O)C(N)=S: energy change -11 kcal/mol
→ C[C@H]1O[C@]1(N)S: energy change 18 kcal/mol
→ CC(O)C#N.S: energy change 11 kcal/mol
→ C=CC(=N)S.O: energy change 16 kcal/mol
→ CC(S)C(=N)O: energy change -8 kcal/mol
→ CC(=O)C(=N)S.[H][H]: energy change 22 kcal/mol


Start: C=C=C(C)/C=N\C
→ C=C/C(C)=C\N=C: energy change -18 kcal/mol
→ C=C1C(C)=CN1C: energy change 1 kcal/mol
→ C=NC1C(C)=C1C: energy change 10 kcal/mol
→ C#C/C(C)=C\NC: energy change -3 kcal/mol


Start: OCOC#CF.S=C1N=CCN1
→ O[C@H]1OC=C(F)[C@@H]2CNC(=S)N12: energy change -91 kcal/mol